Computed reactions, easiest found (electronic energies, gas phase; relative to separate molecules; ±0.9 kcal/mol)

C#N.C=NCc1ccc(OC)cc1
→ C=NC/N=C/c1ccc(OC)cc1: barrier 36.7 kcal/mol, ΔE -10.7 kcal/mol  (addition)
→ C=NCC1=C[C@H]2C=N[C@@H]1C=C2OC: barrier 42.8 kcal/mol, ΔE +20.1 kcal/mol  ([4+2] cycloaddition)